Ring closure (ring of 4), calculated barrier and reaction energy (electronic energies, gas phase; closed-shell steps only; from a machine-learned potential, ±0.03 eV)

barrier, reaction energy in eV
C=C(CC)/N=C(/C)CN>>CCC1=NC(C)(CN)C1  1.65  -0.02
C=C1CC=C(C)C=N1>>CC1=CN=C2CC1C2  2.71  2.62
C=NC(O)=C=C=C(C)Cl>>CC(Cl)=C=C1CN=C1O  1.14  -0.45
C=C(C=S)N(C)CCl>>CN(CCl)C1=CSC1  1.28  -0.01
C=NC(=C)/N=C1/CO1>>C=NC1=NC2(CO2)C1  1.89  -0.06
C=C(C)/C(=C\S)CC>>CCC1=C(C)CC1S  2.03  0.20